Computed reactions and their energies (electronic energies, gas phase; products apart, ions in contact; closed-shell steps only; ±3 kJ/mol)

C/C(=N\SN=C(Br)Br)C1CO1
  C/C(CC=O)=N\SN=C(Br)Br   ΔE = -89 kJ/mol
  CC(=O)/C(C)=N/SN=C(Br)Br   ΔE = -123 kJ/mol
  C/C(NSN=C(Br)Br)=C1/CO1   ΔE = 59 kJ/mol  ([1,3] hydrogen shift)


C=C(C)CC(N)=C=CSC=S
  C#CC(N)CC(=C)C.S=C=S   ΔE = 3 kJ/mol
  C=C(C)CC(C#CN)SC=S   ΔE = 30 kJ/mol  ([3,3] sigmatropic shift)
  C=C1CC(N)=CC(SC=S)C1   ΔE = -138 kJ/mol
  CC1CC(=N)/C(=C/SC=S)C1   ΔE = -145 kJ/mol
  CC1=CC(SC=S)C=C(N)C1   ΔE = -154 kJ/mol


CC1=CC1(O)SS
  CC1=CC1=[OH+].[S-]S   ΔE = 125 kJ/mol  (dissociation)
  CC1C2S(=S)C12O   ΔE = 38 kJ/mol
  C=C(C)C(=O)SS   ΔE = -183 kJ/mol
  CC1=C(O)C1SS   ΔE = 8 kJ/mol  ([1,3] shift of a group)


CCC(Cl)(CCl)C(=O)F
  C/C=C(\CCl)C(=O)F.Cl   ΔE = 53 kJ/mol  (loss of hydrogen chloride)
  CC/C(=C\Cl)C(=O)F.Cl   ΔE = 58 kJ/mol  (loss of hydrogen chloride)
  C/C=C(/CCl)C(=O)F.Cl   ΔE = 61 kJ/mol  (loss of hydrogen chloride)
  C=C.O/C(F)=C(/Cl)CCl   ΔE = 216 kJ/mol  (loss of ethylene)
  C=C.O/C(F)=C(\Cl)CCl   ΔE = 203 kJ/mol  (loss of ethylene)
  CC(CCl)(CCl)C(=O)F   ΔE = -2 kJ/mol
  CCCC(Cl)(Cl)C(=O)F   ΔE = 26 kJ/mol
  CCC(F)(Cl)CCl.[C-]#[O+]   ΔE = 51 kJ/mol  (loss of carbon monoxide)